CN(C)/C=C/B(O)O with 6 partners: lowest computed barriers found (gas phase, no zero-point energy; relative to separate molecules; machine-learned potential, ±0.7 kcal/mol)

| partner | products | barrier (kcal/mol) | reaction energy (kcal/mol) |
|---|---|---|---|
| formonitrile oxide | CN(C)[C@H]1ON=C[C@@H]1B(O)O | 9.1 | -39.3 |
| hydrogen sulfide | CN(C)C(S)CB(O)O | 25.6 | -11.1 |
| 1-methoxybutadiene | CO[C@H]1C=CC[C@H](B(O)O)[C@H]1N(C)C | 30.3 | -21.8 |
| phosphine | CN(C)C(P)CB(O)O | 39.5 | -11.1 |
| water | CN(C)C(O)CB(O)O | 40.2 | -7.4 |
| methyl vinyl ether | COC(C)OB(O)/C=C/N(C)C | 46.5 | -18.2 |